Calculated barriers (gas phase, no zero-point energy; relative to separate molecules; machine-learned potential)

**CNC(O)=C=C(C)O**

| product | barrier (kcal/mol) |
|---|---|
| CNC(=O)/C=C(\C)O | 26.8 ± 0.6 |
| C/N=C(O)/C=C(\C)O | 37.8 ± 0.6 |
| CNC#CC(C)=O.O | 38.4 ± 0.6 |
| CC(O)=C=C=O.CN | 39.2 ± 0.6 |

**CCC1C=CC(=O)N1**

| product | barrier (kcal/mol) |
|---|---|
| CCC1=[NH+]C([O-])=CC1 | 47.2 ± 0.6 |
| CCC1C=CC(O)=N1 | 52.7 ± 0.6 |
| C=C.O=C1CC=CN1 | 62.0 ± 0.6 |
| CC/C(N)=C/C=C=O | 69.4 ± 0.6 |
| CCC1C=C=C(O)N1 | 77.3 ± 0.6 |
| C/C=C\C=C/C(N)=O | 86.3 ± 0.6 |
| C/C=C\C=C/C(=N)O | 87.9 ± 0.6 |
| C=CC(CC)N=C=O | 91.3 ± 0.6 |
| CC.O=C1C=CC=N1 | 102.8 ± 0.6 |

**C=COOF.OC#COCS**

| product | barrier (kcal/mol) |
|---|---|
| O=C=C(CC=O)OCS.OF | 13.3 ± 0.8 |
| CC(OOF)C(=C=O)OCS | 17.2 ± 0.8 |

**C=C(C)NNBr**

| product | barrier (kcal/mol) |
|---|---|
| Br.C=C(C)N=N | 22.4 ± 0.4 |
| CC(C)=NNBr | 64.2 ± 0.4 |

**CC(=S)OOCC(O)[SiH3]**

| product | barrier (kcal/mol) |
|---|---|
| CC(=O)S.O=CC(O)[SiH3] | 26.0 ± 0.6 |

**CNC#CCF.O=CC(F)CO**

| product | barrier (kcal/mol) |
|---|---|
| CN(C#CCF)[C@@H](O)[C@@H](F)CO | 29.4 ± 0.9 |
| CN/C(=C\CF)O/C=C(/F)CO | 31.1 ± 0.8 |
| CN/C(=C\CF)OCC(F)C=O | 35.1 ± 0.8 |
| CN[C][C@@H](CF)C(=O)[C@@H](F)CO | 45.9 ± 2.2 |
| CO[C@@H](C(=C=N)CF)[C@H](F)CO | 66.1 ± 0.9 |